Computed barriers and reaction energies (gas phase, electronic energies; reactants and products apart; machine-learned potential)

reactant: S[CH2:4][CH2:3][O:2]C#[CH:1]
product: C(=[CH2:1])=[O:2].S[CH:4]=[CH2:3]
bonds: broken O2-C3, C4-H5; formed C1-H5
barrier: 33.8 ± 0.4 kcal/mol
reaction energy: -17.6 ± 0.4 kcal/mol

reactant: C(OCC[SH:2])#[CH:1]
product: [C]1OCC[S:2][CH2:1]1
bonds: broken S2-H3; formed C1-S2, C1-H3
barrier: 40.9 ± 2.1 kcal/mol
reaction energy: 6.4 ± 0.4 kcal/mol

reactant: C(C[SH:3])O[C:2]#[CH:1]
product: C1C[S:3][C:2](=[CH2:1])O1
bonds: broken S3-H4; formed C1-H4, C2-S3
barrier: 45.6 ± 0.4 kcal/mol
reaction energy: -43.7 ± 0.4 kcal/mol

reactant: C#C[O:1][CH2:2][CH2:3]S
product: C#C[OH:1].S[CH:3]=[CH2:2]
bonds: broken O1-C2, C3-H4; formed O1-H4
barrier: 63.9 ± 0.4 kcal/mol
reaction energy: 16.1 ± 0.4 kcal/mol

reactant: C#CO[CH2:1][CH2:2][SH:3]
product: C#CO[CH3:1].[CH2:2]=[S:3]
bonds: broken C1-C2, S3-H4; formed C1-H4
barrier: 87.0 ± 0.4 kcal/mol
reaction energy: 29.1 ± 0.4 kcal/mol

* * *

reactant: C=C=C=C(C)[C@@:1]1([OH:2])C(=[O:3])[C@@H:4]1Br
product: C=C=C=C(C)[C:1](/C([OH:3])=[CH:4]/Br)=[O:2]
bonds: broken C1-C4, O2-H5; formed O3-H5
barrier: 2.4 ± 0.8 kcal/mol
reaction energy: -37.2 ± 0.8 kcal/mol

reactant: C=C=C=C(C)[C@@:1]1(O)[C:2](=O)[C@@H:3]1[Br:4]
product: C=C=C=C(C)/[C:1](O)=[CH:3]/[C:2](=O)[Br:4]
bonds: broken C1-C2, C3-Br4; formed C2-Br4
barrier: 11.6 ± 0.8 kcal/mol
reaction energy: -52.8 ± 0.8 kcal/mol

* * *

reactant: CCO[C:1](O)([OH:2])[S:3]P
product: CCO[C:1](O)=[O:2].P[SH:3]
bonds: broken C1-S3, O2-H4; formed S3-H4
barrier: 21.5 ± 0.6 kcal/mol
reaction energy: -10.9 ± 0.6 kcal/mol

reactant: CCO[C:1](SP)([OH:2])[OH:3]
product: CCO[C:1](SP)=[O:2].[OH2:3]
bonds: broken C1-O3, O2-H4; formed O3-H4
barrier: 37.9 ± 0.6 kcal/mol
reaction energy: -7.9 ± 0.6 kcal/mol

reactant: CC[O:1][C:2](O)(SP)[OH:3]
product: CC[OH:1].O[C:2](SP)=[O:3]
bonds: broken O1-C2, O3-H4; formed O1-H4
barrier: 38.4 ± 0.6 kcal/mol
reaction energy: -3.0 ± 0.6 kcal/mol

reactant: CC[O:1][C:2](O)(O)[S:3][PH2:4]
product: CC[O:1][PH2:4].O[C:2](O)=[S:3]
bonds: broken O1-C2, S3-P4; formed O1-P4
barrier: 41.3 ± 0.6 kcal/mol
reaction energy: 7.1 ± 0.6 kcal/mol

reactant: CCO[C:1](O)([OH:2])[S:3][PH2:4]
product: CCO[C:1](O)=[S:3].[OH:2][PH2:4]
bonds: broken C1-O2, S3-P4; formed O2-P4
barrier: 50.9 ± 0.6 kcal/mol
reaction energy: 4.4 ± 0.6 kcal/mol

* * *

reactant: CC(=N)[C@H:1]1[C@@H](F)[N:2]1C=[S:3]
product: CC(=N)[C@H:1]1[C@@H](F)[N:2]=C[S:3]1
bonds: broken C1-N2; formed C1-S3
barrier: 33.7 ± 0.6 kcal/mol
reaction energy: -30.9 ± 0.7 kcal/mol

reactant: CC(=N)[C@H:1]1[C@@H:2](F)[N:3]1C=[S:4]
product: CC(=N)/[CH:1]=[C:2](F)/[N:3]=C\[SH:4]
bonds: broken C1-N3, C2-H5; formed S4-H5
barrier: 37.3 ± 2.1 kcal/mol
reaction energy: -14.3 ± 0.6 kcal/mol

reactant: CC(=N)[C@H:1]1[C@@H:2](F)[N:3]1C=[S:4]
product: CC(=N)[C:1](=[CH:2]\F)/[N:3]=C\[SH:4]
bonds: broken C1-H5, C2-N3; formed S4-H5
barrier: 38.3 ± 0.6 kcal/mol
reaction energy: -7.4 ± 0.6 kcal/mol

reactant: CC(=[NH:1])[C@H:2]1[C@@H](F)[N:3]1[CH:4]=S
product: C/C([NH2:1])=[CH:2]/C(F)[N:3]=[C:4]=S
bonds: broken C2-N3, C4-H5; formed N1-H5
barrier: 42.6 ± 0.7 kcal/mol
reaction energy: -29.9 ± 0.6 kcal/mol

reactant: F[C@@H]1[C@H](C([CH3:1])=[NH:2])N1C=S
product: F[C@@H]1[C@H](C(=[CH2:1])[NH2:2])N1C=S
bonds: broken C1-H3; formed N2-H3
barrier: 72.5 ± 0.6 kcal/mol
reaction energy: 8.3 ± 0.6 kcal/mol

* * *

reactant: CCC/[N:1]=C1\[O:2][CH:3]1C
product: CCC[N:1]1C(=[O:2])[CH:3]1C
bonds: broken O2-C3; formed N1-C3
barrier: 28.8 ± 0.6 kcal/mol
reaction energy: -5.9 ± 0.6 kcal/mol

* * *

reactant: CNC(S)[CH:4]=[CH2:3].N=C(Cl)/[CH:2]=N/[CH3:1]
product: CN[C@H](S)[CH2:4][CH2:3][C@H:2](N=[CH2:1])C(=N)Cl
bonds: broken C1-H5; formed C2-C3, H5-C4
barrier: 29.4 ± 0.8 kcal/mol
reaction energy: -23.0 ± 0.8 kcal/mol

reactant: C/[N:1]=[CH:2]/C(=N)Cl.C=CC(NC)[SH:3]
product: C=C[C@H](NC)[S:3][C@H:2](C(=N)Cl)[NH:1]C
bonds: broken S3-H4; formed N1-H4, C2-S3
barrier: 30.1 ± 2.2 kcal/mol
reaction energy: -17.3 ± 0.8 kcal/mol

reactant: CNC(S)[CH:4]=[CH2:3].N=C(Cl)/[CH:2]=N/[CH3:1]
product: CN[C@@H](S)[C@@H:4]([C@@H:2](N=[CH2:1])C(=N)Cl)[CH3:3]
bonds: broken C1-H5; formed C2-C4, H5-C3
barrier: 34.6 ± 0.9 kcal/mol
reaction energy: -25.4 ± 0.8 kcal/mol

reactant: C/N=C/C(Cl)=[NH:1].CNC(S)[CH:3]=[CH2:2]
product: C/N=C/C(Cl)=[N:1]/[C@@H:3]([C@@H](S)NC)[CH3:2]
bonds: broken N1-H4; formed N1-C3, H4-C2
barrier: 47.5 ± 0.9 kcal/mol
reaction energy: -22.9 ± 0.8 kcal/mol